Calculated start, saddle point and product (gas phase, no zero-point energy; from a machine-learned potential, ±2 kJ/mol)

CCC1(C)COC=N1 → C=C.CC1=NCOC1 (loss of ethylene)

19
reactant, positions in Å
C 1.820 -0.768 -0.570
C 0.370 -1.183 -0.373
C -0.574 -0.041 0.012
C -1.994 -0.560 0.152
C -0.110 0.714 1.276
O 0.370 1.986 0.790
C 0.011 2.013 -0.515
N -0.524 0.994 -1.041
H 1.908 -0.048 -1.381
H 2.239 -0.315 0.329
H 2.434 -1.633 -0.817
H -0.010 -1.625 -1.296
H 0.297 -1.952 0.402
H -2.061 -1.269 0.979
H -2.685 0.261 0.341
H -2.302 -1.063 -0.762
H 0.703 0.225 1.807
H -0.933 0.907 1.965
H 0.225 2.941 -1.023

19
transition state, 282 kJ/mol above the reactant
C 1.846 -0.609 -0.584
C 0.681 -1.290 -0.227
C -0.859 0.096 0.051
C -2.066 -0.783 0.118
C -0.337 0.802 1.294
O 0.572 1.754 0.742
C 0.454 1.606 -0.655
N -0.625 0.871 -1.005
H 1.362 0.738 -0.913
H 2.561 -0.341 0.182
H 2.253 -0.742 -1.579
H 0.177 -1.884 -0.976
H 0.565 -1.631 0.791
H -1.913 -1.611 0.809
H -2.923 -0.206 0.469
H -2.297 -1.177 -0.868
H 0.182 0.152 1.997
H -1.145 1.321 1.823
H 0.697 2.512 -1.194

19
product, 130 kJ/mol relative to the reactant
C 1.793 -1.417 0.286
C 1.012 -2.495 0.320
C -1.022 0.599 -0.235
C -2.135 -0.369 -0.063
C -0.335 1.265 0.926
O 0.706 1.998 0.311
C 0.530 1.883 -1.103
N -0.541 0.949 -1.360
H 1.458 1.524 -1.550
H 2.406 -1.135 1.131
H 1.842 -0.787 -0.590
H 0.403 -2.773 -0.528
H 0.965 -3.130 1.193
H -1.779 -1.241 0.489
H -2.946 0.074 0.516
H -2.511 -0.685 -1.031
H 0.075 0.537 1.629
H -1.019 1.928 1.468
H 0.281 2.857 -1.532

Bond lengths, start to saddle to product (Å; atoms in order): C1–H9 1.09, 1.47, 3.48; C2–C3 1.53, 2.09, 3.74; C7–H9 2.93, 1.28, 1.09